Computed reactions and their energies (gas phase, no zero-point energy; reactants and products apart; closed-shell steps only)

product, reaction energy (kcal/mol)

Reactions of C=C(O)[C-]1C2O[S+]12
C=C(O)C(=S)C=O	-30.1 ± 0.5
OC1=C2SOC2C1	36.5 ± 0.5  ([1,4] shift of a group)
C/C([O-])=C1\C2O[S+]12	-12.9 ± 0.5  ([1,3] hydrogen shift)
C/C([O-])=C1/C2O[S+]12	-11.7 ± 0.5  ([1,3] hydrogen shift)

Reactions of Cc1occ(F)c1C
C=C1OCC(F)=C1C	10.3 ± 0.6  ([1,5] hydrogen shift)
C=C=C(C)C(F)C=O	32.5 ± 0.6

Reactions of CC(C)(F)PF.CC/N=C/CN
CC/N=C/CNP(F)C(C)(C)F.[H][H]	-7.8 ± 0.8

Reactions of CCC1(N)CO1.COC(C)SCl
CCC(=N)COSC(C)OC.Cl	-3.0 ± 0.8
C=O.C[CH-][S+](Cl)OC(C)(N)CC	12.7 ± 0.9

Reactions of CCC(C)C(O)=C=O
C[C@@H]1CC[C@]1(O)C=O	-10.8 ± 0.3
C[C@@H]1[C@H](C)[C@@]1(O)C=O	-7.9 ± 0.3
CCC(C)C=O.[C-]#[O+]	-18.9 ± 0.3  (loss of carbon monoxide)
CC/C=C(\O)C(C)=O	-26.0 ± 0.3  ([1,3] shift of a group)
C=CCC.OC#CO	59.5 ± 0.3
C/C=C(\O)C(=O)CC	-26.4 ± 0.3  ([1,3] shift of a group)
C/C=C\C.OC#CO	58.0 ± 0.3
CCC(C)=C=C=O.O	11.3 ± 0.3  (loss of water)

Reactions of N[C@@]12O[C@@H](COC1=S)[C@@H]2Cl
[NH2+]=C1O[C@H]2CO[C@]1([S-])[C@H]2Cl	4.4 ± 0.7  ([1,2] shift of a group)
N/C(=C\Cl)C(=S)OCC=O	-4.4 ± 0.7

Reactions of C=C(C)CC1(F)CC1
C=C(C)C=C1CC1.F	18.8 ± 0.6  (loss of hydrogen fluoride)
C=C(C)C/C(F)=C\C	-9.2 ± 0.6
C[C@]12CC[C@](F)(C1)C2	-17.9 ± 0.6
C[C@@H]1C[C@@H]2C[C@]2(F)C1	-12.7 ± 0.6

Reactions of C[C@@H]1CNNN[C@@H]1C
C[C@H](CN)[C@@H](C)N=N	-8.8 ± 0.6
C=CC(C)CNNN	18.4 ± 0.6
C=CC(C)NNNC	23.3 ± 0.6

Reactions of CC[C@@H](C)[C@@H](C=N)C=S
C#N.CCC(C)/C=C\S	6.8 ± 0.6  (loss of hydrogen cyanide)

Reactions of N#C[C@@]12CS[C@@H](CO1)O2
N#CC1(OCC=O)CS1	17.1 ± 0.6
N#CC1(CS)OC=CO1	14.2 ± 0.6
N#CC1=CSC(CO)O1	3.6 ± 0.6
N#CC1(C[S-])OCC=[O+]1	66.4 ± 2.1  (ring opening)
N#C[C@@H]1CS[C@@H](C=O)O1	0.4 ± 0.6
N#C[C@@H]1O[C@@H]2CO[C@H]1S2	5.2 ± 0.7
N=C=C1CSC(C=O)O1	29.2 ± 0.6

Reactions of CC(N)(Cl)C(=C=O)N=O
CC(N)(Cl)C1=NOC1=O	-14.1 ± 0.6  (ring closure (ring of 4))
CC(=N)Cl.O=C=C=NO	28.2 ± 0.6
CC(=N)Cl.O=NC#CO	59.5 ± 0.6
CC(=O)/C(N=O)=C(/N)Cl	-12.0 ± 0.6  ([1,3] shift of a group)
C[C@@]1(Cl)NC(=O)[C@@H]1N=O	-4.5 ± 0.6

Reactions of FC1CC=N1.OCOCSS
OCOCSS[C@@H]1C[C@H](F)N1	-26.6 ± 0.8  (addition)